Calculated reaction energies (gas phase, electronic energies; relative to separate molecules; machine-learned potential, ±0.6 kcal/mol)

reactant: C1=CCC=C1.O=CCF
product: OC(CF)C1C=CC=C1
reaction energy: -18.4 kcal/mol

reactant: C1=CCC=C1.O=CCF
product: O=C(CF)C1C=CCC1
reaction energy: -26.5 kcal/mol

reactant: C1=CCC=C1.O=CCF
product: F/C=C/OC1C=CCC1
reaction energy: -1.9 kcal/mol

reactant: C1=CCC=C1.O=CCF
product: F/C=C/OC1CC=CC1
reaction energy: -2.2 kcal/mol

reactant: C1=CCC=C1.O=CCF
product: O=C[C@@H](F)[C@@H]1C=CCC1
reaction energy: -22.6 kcal/mol

reactant: C1=CCC=C1.O=CCF
product: FCCOC1C=CC=C1
reaction energy: -2.2 kcal/mol

reactant: C1=CCC=C1.O=CCF
product: O=C[C@@H](F)[C@H]1C=CCC1
reaction energy: -22.9 kcal/mol